Computed reactions, easiest found (gas phase, no zero-point energy; reactants and products apart)

Reactant: C=CC(COC)OC/C=C/N
Product: C=CC(=O)COC.C=CCN
Barrier: 46 ± 1 kcal/mol
Reaction energy: 6 ± 1 kcal/mol

Reactant: C=CC(COC)OC/C=C/N
Product: C/C=C\COC.N/C=C/C=O
Barrier: 48 ± 1 kcal/mol
Reaction energy: -4 ± 1 kcal/mol

Reactant: C=CC(COC)OC/C=C/N
Product: C/C=C/COC.N/C=C/C=O
Barrier: 50 ± 1 kcal/mol
Reaction energy: -5 ± 1 kcal/mol

Reactant: C=CC(COC)OC/C=C/N
Product: C.C=CC(C=O)OC/C=C/N
Barrier: 90 ± 2 kcal/mol
Reaction energy: 0 ± 1 kcal/mol


Reactant: C=CC(Br)OC/C=C\S
Product: C=CC(O)Br.C=CC=S
Barrier: 37 ± 1 kcal/mol
Reaction energy: 12 ± 1 kcal/mol

Reactant: C=CC(Br)OC/C=C\S
Product: C/C=C/Br.O=C/C=C\S
Barrier: 49 ± 1 kcal/mol
Reaction energy: 3 ± 1 kcal/mol

Reactant: C=CC(Br)OC/C=C\S
Product: C=CC(Br)OCCC=S
Barrier: 63 ± 1 kcal/mol
Reaction energy: 0 ± 1 kcal/mol


Reactant: C[C@H]1C(=O)[C@H]1N.OC#CNO
Product: C[C@@H]1[C@H](N)[C@@]1(O)C(=C=O)NO
Barrier: -1 ± 1 kcal/mol
Reaction energy: -63 ± 1 kcal/mol

Reactant: C[C@H]1C(=O)[C@H]1N.OC#CNO
Product: C[C@@H]1[C@H](N)[C@@]1(O)C(O)=C=NO
Barrier: 7 ± 1 kcal/mol
Reaction energy: -57 ± 1 kcal/mol


Reactant: CN=C=C1CC(N)N1C
Product: C/N=C(\C=N\C)CC=N
Barrier: 39 ± 1 kcal/mol
Reaction energy: -22 ± 1 kcal/mol

Reactant: CN=C=C1CC(N)N1C
Product: C/N=C\C(CC=N)=N/C
Barrier: 40 ± 1 kcal/mol
Reaction energy: -18 ± 1 kcal/mol

Reactant: CN=C=C1CC(N)N1C
Product: CN=C=C(CC=[NH2+])[N-]C
Barrier: 41 ± 2 kcal/mol
Reaction energy: 34 ± 2 kcal/mol

Reactant: CN=C=C1CC(N)N1C
Product: C=NC(N)CC#CNC
Barrier: 55 ± 1 kcal/mol
Reaction energy: 4 ± 1 kcal/mol

Reactant: CN=C=C1CC(N)N1C
Product: CN=C=C(CC=N)NC
Barrier: 57 ± 1 kcal/mol
Reaction energy: -5 ± 1 kcal/mol


Reactant: CN1CC1(C)F
Product: C=[N+](C)[C-](C)F
Barrier: 43 ± 1 kcal/mol
Reaction energy: 27 ± 1 kcal/mol

Reactant: CN1CC1(C)F
Product: C=C1CN1C.F
Barrier: 53 ± 1 kcal/mol
Reaction energy: 25 ± 1 kcal/mol

Reactant: CN1CC1(C)F
Product: CC1=CN1C.F
Barrier: 62 ± 1 kcal/mol
Reaction energy: 52 ± 1 kcal/mol

Reactant: CN1CC1(C)F
Product: C=NC(C)(C)F
Barrier: 64 ± 2 kcal/mol
Reaction energy: -22 ± 1 kcal/mol

Reactant: CN1CC1(C)F
Product: C/N=C(\C)CF
Barrier: 65 ± 2 kcal/mol
Reaction energy: -12 ± 1 kcal/mol

Reactant: CN1CC1(C)F
Product: C=C(F)CNC
Barrier: 69 ± 1 kcal/mol
Reaction energy: -6 ± 1 kcal/mol


Reactant: CC1=C(N=O)CC(S)C1=S
Product: C=C1C(=S)C(S)C/C1=N/O
Barrier: 27 ± 2 kcal/mol
Reaction energy: -8 ± 2 kcal/mol

Reactant: CC1=C(N=O)CC(S)C1=S
Product: CC1=C(N=O)CC(=S)C1S
Barrier: 43 ± 2 kcal/mol
Reaction energy: 5 ± 2 kcal/mol

Reactant: CC1=C(N=O)CC(S)C1=S
Product: CC12/C(=N/O)CC3[S+]1C32[S-]
Barrier: 43 ± 2 kcal/mol
Reaction energy: -4 ± 2 kcal/mol


Reactant: C/C(=C/N)CO.C1N[C@H]2SS[C@@H]12
Product: CC(C=N)CO.SSC1C=NC1
Barrier: 27 ± 1 kcal/mol
Reaction energy: -6 ± 1 kcal/mol


Reactant: N#CC1=CC(Cl)NCC1
Product: Cl.N#CC1=CC=NCC1
Barrier: 23 ± 1 kcal/mol
Reaction energy: 16 ± 1 kcal/mol

Reactant: N#CC1=CC(Cl)NCC1
Product: Cl.N#CC1=CCNC=C1
Barrier: 70 ± 1 kcal/mol
Reaction energy: 16 ± 1 kcal/mol

Reactant: N#CC1=CC(Cl)NCC1
Product: C=NC(Cl)CC(=C)C#N
Barrier: 81 ± 1 kcal/mol
Reaction energy: 22 ± 1 kcal/mol


Reactant: C=C(C)NCl.CC(=S)N=S
Product: CC(=N)CS/C(C)=N/SCl
Barrier: 4 ± 2 kcal/mol
Reaction energy: -70 ± 2 kcal/mol

Reactant: C=C(C)NCl.CC(=S)N=S
Product: C/C(CC(C)(S)N=S)=N/Cl
Barrier: 18 ± 2 kcal/mol
Reaction energy: -27 ± 2 kcal/mol


Reactant: COC1(C)C(=O)N=C=C1N
Product: CO/C(C)=C(\N)C#N.[C-]#[O+]
Barrier: 11 ± 1 kcal/mol
Reaction energy: -48 ± 1 kcal/mol

Reactant: COC1(C)C(=O)N=C=C1N
Product: COC1(C)C(=N)C=NC1=O
Barrier: 24 ± 1 kcal/mol
Reaction energy: -50 ± 1 kcal/mol

Reactant: COC1(C)C(=O)N=C=C1N
Product: C=C1C(=O)N=C=C1N.CO
Barrier: 72 ± 2 kcal/mol
Reaction energy: 20 ± 2 kcal/mol


Reactant: C=CCOC(C=C)N(C)C
Product: CN(C)C1=CCCCCO1
Barrier: 46 ± 1 kcal/mol
Reaction energy: -27 ± 1 kcal/mol


Reactant: CC/C(=N\O)OC=N
Product: C#N.CCC(=O)NO
Barrier: 26 ± 1 kcal/mol
Reaction energy: -2 ± 1 kcal/mol

Reactant: CC/C(=N\O)OC=N
Product: CC=C=NO.NC=O
Barrier: 75 ± 1 kcal/mol
Reaction energy: 20 ± 1 kcal/mol

Reactant: CC/C(=N\O)OC=N
Product: C.C=C(N=O)OC=N
Barrier: 84 ± 1 kcal/mol
Reaction energy: 39 ± 1 kcal/mol